Loss of methanethiol, calculated barrier and reaction energy (gas phase, no zero-point energy; products apart; closed-shell steps only; ±0.6 kcal/mol)

barrier, reaction energy in kcal/mol
CSC(C)(C)N(C)O → CC(C)=[N+](C)[O-].CS: 26, 17
C[SiH2]CCC(C)(N)SC → CS.C[SiH2]CCC(C)=N: 46, 17
CSC(C)(F)/N=C1/C=CC1 → C/C(F)=N/C1=CC=C1.CS: 71, 52
C=C1CCOC1(C)SC → C=C1CCOC1=C.CS: 54, 23